Lowest calculated barriers found (electronic energies, gas phase; reactants and products apart; closed-shell steps only)

Reactant: CCPC(C)(O)OC
Product: CCPC(C)=O.CO
Reaction energy: +7.1 ± 0.6 kcal/mol
Barrier: 43.1 ± 0.6 kcal/mol

Reactant: CCPC(C)(O)OC
Product: CC[PH](OC)=C(C)O
Reaction energy: +19.6 ± 0.6 kcal/mol
Barrier: 54.6 ± 0.6 kcal/mol

Reactant: CCPC(C)(O)OC
Product: CC/P=C(/C)OC.O
Reaction energy: +14.5 ± 0.6 kcal/mol
Barrier: 59.5 ± 0.6 kcal/mol

Reactant: CCPC(C)(O)OC
Product: CC[PH](O)=C(C)OC
Reaction energy: +19.9 ± 0.6 kcal/mol
Barrier: 61.4 ± 0.6 kcal/mol

Reactant: CCPC(C)(O)OC
Product: C=C(OC)PCC.O
Reaction energy: +14.7 ± 0.6 kcal/mol
Barrier: 63.4 ± 0.6 kcal/mol

Reactant: CCPC(C)(O)OC
Product: C=C(O)PCC.CO
Reaction energy: +19.9 ± 0.6 kcal/mol
Barrier: 65.3 ± 0.6 kcal/mol

Reactant: CCPC(C)(O)OC
Product: C.CCPC(=O)OC
Reaction energy: -7.5 ± 0.6 kcal/mol
Barrier: 80.4 ± 0.6 kcal/mol

Reactant: CCCC(CC)OC
Product: C/C=C/CCC.CO
Reaction energy: +16.4 ± 0.3 kcal/mol
Barrier: 69.3 ± 0.3 kcal/mol

Reactant: CCCC(CC)OC
Product: CC/C=C\CC.CO
Reaction energy: +17.9 ± 0.3 kcal/mol
Barrier: 69.5 ± 0.3 kcal/mol

Reactant: CCCC(CC)OC
Product: C.CCCC(=O)CC
Reaction energy: -7.1 ± 0.3 kcal/mol
Barrier: 88.8 ± 2.0 kcal/mol

Reactant: CCCC(CC)OC
Product: C=O.CCCCCC
Reaction energy: +10.9 ± 0.3 kcal/mol
Barrier: 89.7 ± 2.0 kcal/mol

Reactant: CCCC(CC)OC
Product: CCC(O)CC(C)C
Reaction energy: -11.6 ± 0.3 kcal/mol
Barrier: 108.8 ± 2.0 kcal/mol

Reactant: O=C1S[C@H]1[C@H]1NO1
Product: S=CC1NO1.[C-]#[O+]
Reaction energy: +2.6 ± 0.5 kcal/mol
Barrier: 29.7 ± 0.5 kcal/mol

Reactant: O=C1S[C@H]1[C@H]1NO1
Product: NC(=O)C1SC1=O
Reaction energy: -71.0 ± 0.5 kcal/mol
Barrier: 40.5 ± 2.1 kcal/mol

Reactant: O=C1S[C@H]1[C@H]1NO1
Product: O=C1O[C@@H]2NS[C@H]12
Reaction energy: -40.7 ± 0.5 kcal/mol
Barrier: 44.6 ± 2.1 kcal/mol

Reactant: O=C1S[C@H]1[C@H]1NO1
Product: O=C(C=S)C1NO1
Reaction energy: +3.2 ± 0.5 kcal/mol
Barrier: 48.7 ± 0.5 kcal/mol

Reactant: O=C1S[C@H]1[C@H]1NO1
Product: O=CC(=S)C1NO1
Reaction energy: +2.4 ± 0.5 kcal/mol
Barrier: 53.4 ± 0.5 kcal/mol

Reactant: C[C@H]1C=C[C@H](C)N1O
Product: CC1=NC(C)C=C1.O
Reaction energy: -35.6 ± 0.6 kcal/mol
Barrier: 54.5 ± 0.6 kcal/mol

Reactant: C[C@H]1C=C[C@H](C)N1O
Product: C/C=C\[C@H]1[C@H](C)N1O
Reaction energy: +22.1 ± 0.6 kcal/mol
Barrier: 59.9 ± 2.1 kcal/mol

Reactant: C[C@H]1C=C[C@H](C)N1O
Product: C[C@H]1C=C[C@@H](O)N1C
Reaction energy: -30.9 ± 0.6 kcal/mol
Barrier: 80.2 ± 0.6 kcal/mol

Reactant: C[C@H]1C=C[C@H](C)N1O
Product: C.Cc1cccn1O
Reaction energy: 0.0 ± 0.6 kcal/mol
Barrier: 81.9 ± 0.6 kcal/mol

Reactant: C[C@H]1C=C[C@H](C)N1O
Product: C[C@H]1C[C@H]2ON1[C@H]2C
Reaction energy: +13.6 ± 0.6 kcal/mol
Barrier: 84.1 ± 0.6 kcal/mol

Reactant: C[C@H]1C=C[C@H](C)N1O
Product: C[C@H]1C[C@@H]2ON1[C@H]2C
Reaction energy: +14.5 ± 0.6 kcal/mol
Barrier: 84.6 ± 2.1 kcal/mol

Reactant: CCP1C(=O)P2C(=O)CC12
Product: CC/P=C/CC(=O)P=C=O
Reaction energy: +9.4 ± 0.7 kcal/mol
Barrier: 38.3 ± 2.1 kcal/mol

Reactant: CCP1C(=O)P2C(=O)CC12
Product: CCP=C=O.O=C1CC=P1
Reaction energy: +31.5 ± 0.7 kcal/mol
Barrier: 45.3 ± 0.7 kcal/mol

Reactant: C/N=C/NN.C=C(CO)CBr
Product: CN(/C=N\N)C(C)(CO)CBr
Reaction energy: -17.8 ± 0.8 kcal/mol
Barrier: 36.0 ± 0.8 kcal/mol

Reactant: C/N=C/NN.C=C(CO)CBr
Product: C=N[C@H](NN)[C@@](C)(CO)CBr
Reaction energy: -15.7 ± 0.8 kcal/mol
Barrier: 38.8 ± 0.8 kcal/mol

Reactant: CC1=C(N(C)C)C1
Product: C=CC(=C)N(C)C
Reaction energy: -28.2 ± 0.5 kcal/mol
Barrier: 48.8 ± 0.5 kcal/mol

Reactant: CC1=C(N(C)C)C1
Product: C=C=C(C)N(C)C
Reaction energy: -14.9 ± 0.5 kcal/mol
Barrier: 61.1 ± 0.5 kcal/mol

Reactant: CC1=C(N(C)C)C1
Product: CC(C)=C1CN1C
Reaction energy: -14.2 ± 0.5 kcal/mol
Barrier: 98.1 ± 2.1 kcal/mol

Reactant: B=CC#C.C=C(O)C(C)=S
Product: B=C=C=CC(C)(O)C(C)=S
Reaction energy: -21.9 ± 0.7 kcal/mol
Barrier: 28.6 ± 0.7 kcal/mol

Reactant: CC(=C=C=O)CCP
Product: CC1=CC(=O)PCC1
Reaction energy: -39.7 ± 0.6 kcal/mol
Barrier: 35.2 ± 0.6 kcal/mol

Reactant: CC(=C=C=O)CCP
Product: CC1=C(C=O)PCC1
Reaction energy: -36.8 ± 0.6 kcal/mol
Barrier: 49.8 ± 0.6 kcal/mol

Reactant: CC(=C=C=O)CCP
Product: C=CP.CC#CC=O
Reaction energy: +28.4 ± 0.6 kcal/mol
Barrier: 56.7 ± 0.6 kcal/mol

Reactant: CC(=C=C=O)CCP
Product: C=C(C#CO)CCP
Reaction energy: +18.6 ± 0.6 kcal/mol
Barrier: 77.2 ± 0.6 kcal/mol

Reactant: CC(CO)N=S.CCC1(Cl)C=N1
Product: CCC1(Cl)CN1S/N=C(/C)CO
Reaction energy: -40.9 ± 2.2 kcal/mol
Barrier: 22.6 ± 2.2 kcal/mol

Reactant: OC1CCO1.[OH+]=C1[BH-]2CC21
Product: O[C@H]1BC[C@@H]1O[C@H]1CCO1
Reaction energy: -4.3 ± 0.7 kcal/mol
Barrier: 48.9 ± 0.7 kcal/mol

Reactant: CC1CN1C#N.CCN1SNN2C=C21
Product: CCN1SNN2[C@H]3C[C@@H](C)N=C=N[C@@]312
Reaction energy: -79.7 ± 1.0 kcal/mol
Barrier: 27.5 ± 1.0 kcal/mol